Calculated reactions (gas phase, electronic energies; reactants and products apart)

C[C:4](Br)=C=[N:3][S:2][CH3:1]>>C[CH:4](Br)C#[N:3].[CH2:1]=[S:2]
broken C1–H5, S2–N3; formed C4–H5
barrier 110 ± 3 kJ/mol; reaction energy -26 ± 2 kJ/mol

CSN=C=[C:1]([CH3:2])[Br:3]>>CSN=C=[C:1]=[CH2:2].[BrH:3]
broken C1–Br3, C2–H4; formed Br3–H4
barrier 240 ± 9 kJ/mol; reaction energy 126 ± 2 kJ/mol

C(=[NH:1])=[C:2]1OCS1.CC(Br)[N:4]=[CH2:3]>>C[C@@H](Br)[NH:4][CH2:3][C@@:2]1(C#[N:1])OCS1
broken N1–H5; formed C2–C3, H5–N4
barrier 39 ± 3 kJ/mol; reaction energy -237 ± 3 kJ/mol

C[CH:4](Br)N=[CH2:3].N=[C:1]=[C:2]1OCS1>>C/[C:4](Br)=N/[CH2:3][C:2]1([CH:1]=N)OCS1
broken C4–H5; formed C1–H5, C2–C3
barrier 153 ± 3 kJ/mol; reaction energy -209 ± 3 kJ/mol